Isomers by computed energy, kJ/mol (electronic energies, gas phase; best shapes found; ±2 kJ/mol)

isomer,energy
CC1=CNNP1F,0
C[C-](/C=P/F)[NH+]=N,153
CC1=NNC1PF,166
CC1=P(F)=CNN1,168
C=C1NNC1PF,209
C[C@@]12NN[C@@H]1P2F,218